Isomers by computed energy, kJ/mol (gas phase, no zero-point energy; best shapes found; ±2 kJ/mol)

C/C=C/C(C)C(F)F < C=C(CC)CC(F)F < CC[C@H]1C[C@H]1C(F)F
0, 4, 36

---

CS(=O)(=O)[C@H]1C[C@@H]1c1cccs1 < CS(=O)(O)=C/C=C/c1cccs1 < CS(=O)(O)=C1CC1c1cccs1
0, 141, 232

---

FC(F)(F)/C=C/C[SiH3] < C=C(C[SiH3])C(F)(F)F < FC(F)(F)[C@H]1C[C@@H]1[SiH3] < F[C@@H]1[C@@H]([SiH3])CC1(F)F < FCC([SiH3])C=C(F)F
0, 3, 18, 63, 82

---

CCOC(C)(P)C=O < CCOC(C)(O)C=P < C=C(OCC)C(O)P < CCO[C@]1(C)O[C@@H]1P
0, 3, 28, 58